Easiest reactions found, calculated (gas phase, no zero-point energy; products apart; closed-shell steps only)

product, barrier, reaction energy (kJ/mol)

**CCCCP(O)CCl**
CCCC/P=C/Cl.O	278 ± 2	157 ± 2
CCC/C=P/CCl.O	286 ± 2	151 ± 2
CCCC.O=PCCl	295 ± 2	101 ± 2
CCCCP=O.CCl	315 ± 2	92 ± 2

**C=C(N=O)C(=S)C1C[SiH2]1**
C=C(N=O)[C@@]1(S)[C@H]2C[Si@@H]21	119 ± 3	18 ± 3
CC(=[N+]=O)C(=S)C1C[SiH-]1	200 ± 9	79 ± 9
CC1=NO[Si@@H]2C[C@@H]2C1=S	228 ± 3	-238 ± 3